Calculated relative energies of isomers, kJ/mol (electronic energies, gas phase; best shapes found; machine-learned potential, ±3 kJ/mol)

isomer,energy
CC1=NCC=C(Br)O1,0
CC(=O)NCC#CBr,78
CC(=O)N1C/C1=C\Br,109
C/C(O)=N\CC#CBr,130

---

isomer,energy
CC=C=NC(=C=O)CC(=N)Cl,0
C=C(Cl)NC(=C=O)N=C=CC,67
CC=C=NC(=C=O)C1(Cl)CN1,95
CC=C=NC#CO/C(Cl)=N\C,220
CC=C=NC#COC1(Cl)CN1,279